Easiest reactions found, calculated (gas phase, electronic energies; closed-shell steps only; ±0.3 kcal/mol)

Reactions of CC1(C)CC=CO1

| product | barrier (kcal/mol) | reaction energy (kcal/mol) | kind |
|---|---|---|---|
| CC1(C)CC1C=O | 55.9 | +8.4 | [1,3] shift of a group |
| C=C(C)C/C=C\O | 58.7 | +12.3 |  |
| CC(C)/C=C\C=O | 63.1 | +4.9 |  |
| CC(C)=CCC=O | 67.9 | +4.9 |  |
| C=C(C)CCC=O | 68.9 | +5.9 |  |
| CC1=[O+][CH-]C(C)C1 | 87.1 | +49.5 |  |